Calculated reactions (electronic energies, gas phase; closed-shell steps only)

reactant: CCC/C(=N/C(CC)=[CH2:1])[NH2:2]
product: CCCC(/N=C(/CC)[CH3:1])=[NH:2]
bonds: broken N2–H3; formed C1–H3
barrier: 31.8 ± 0.7 kcal/mol

reactant: C=C(CC)/[N:1]=C(\N)[CH2:2][CH2:3][CH3:4]
product: C=C(CC)[NH:1]C(N)=[CH2:2].[CH2:3]=[CH2:4]
bonds: broken C2–C3, C4–H5; formed N1–H5
barrier: 62.7 ± 0.7 kcal/mol

reactant: C=C(CC)/N=C(\N)[CH2:1][CH2:2][CH3:3]
product: C=C(CC)/N=C(\N)[CH3:1].[CH2:2]=[CH2:3]
bonds: broken C1–C2, C3–H4; formed C1–H4
barrier: 90.1 ± 2.1 kcal/mol

reactant: C=[C:1](/N=C(/CCC)[NH2:3])[CH2:2]C
product: C=[C:1]=NC(CCC)=[NH:3].C[CH3:2]
bonds: broken C1–C2, N3–H4; formed C2–H4
barrier: 91.3 ± 0.7 kcal/mol

---

reactant: CC(=O)[CH:1]([OH:2])[O:3]c1cccc[cH:4]1
product: C1=CC(=[O:3])[CH2:4]C=C1.CC(=O)[CH:1]=[O:2]
bonds: broken C1–O3, O2–H5; formed C4–H5
barrier: 47.1 ± 0.5 kcal/mol

---

reactant: CS(=O)([CH:1](O)[C:2](C)=O)=[O:3]
product: CS(=O)(=[CH:1]O)[O:3][C:2](C)=O
bonds: broken C1–C2; formed C2–O3
barrier: 56.7 ± 0.6 kcal/mol

reactant: CC(=O)[CH:1](O)S(C)(=O)=[O:2]
product: CC(=O)[C:1](O)=S(C)(=O)[OH:2]
bonds: broken C1–H3; formed O2–H3
barrier: 61.8 ± 0.6 kcal/mol

reactant: CC(=O)C(O)S(=O)([CH3:1])=[O:2]
product: CC(=O)C(O)S(=O)(=[CH2:1])[OH:2]
bonds: broken C1–H3; formed O2–H3
barrier: 63.4 ± 0.6 kcal/mol

reactant: C[C:1](C(O)S(=O)([CH3:3])=[O:4])=[O:2]
product: C[C:1]1([OH:2])C(O)S(=O)(=[CH2:3])[O:4]1
bonds: broken C3–H5; formed C1–O4, O2–H5
barrier: 63.5 ± 0.7 kcal/mol

reactant: CC([CH:1](O)S(C)(=O)=O)=[O:2]
product: C/C(=[C:1](\O)S(C)(=O)=O)[OH:2]
bonds: broken C1–H3; formed O2–H3
barrier: 71.8 ± 0.6 kcal/mol